Isomers by computed energy, kJ/mol (electronic energies, gas phase; best shapes found; machine-learned potential, ±3 kJ/mol)

CC1=C(N)CCNC1C < C=C/C(N)=C(/C)C(C)N < C=N[C@H](C)[C@H](C)C(=C)N < C[C@]12C[C@H]1NCC[C@@H]2N < C=NC(C)/C(C)=C(\C)N
0, 58, 67, 71, 73

C=C1CSSC1(C)CPC < CPC[C@]1(C)SC[C@H]1C=S < C=C(C=S)C(C)(S)CPC < C=C(C=S)C1(C)C[PH2](C)S1
0, 64, 80, 155

CC1=NC=C(C#CBr)C1 < CC(C)=NC#CC#CBr < C=C(C)NC#CC#CBr
0, 136, 165

CC1C(=O)ONP1O < CCC(=O)ONP=O < CC1=C(O)ONP1O ≈ CC1C(=O)O[NH2+]P1[O-] < CC(=C=O)P(O)NO < C[C@H]1P(O)N2O[C@@]12O
0, 6, 67, 67, 119, 142